Calculated start, saddle point and product (gas phase, electronic energies; machine-learned potential, ±0.6 kcal/mol)

C=C[C@@H](OC(C)=N)[C@H]1CO1 → C=C[C@@H](O)[C@H]1CO1.CC#N

21
reactant, positions in Å
C 0.3 1.9 1.4
C -0.0 0.6 1.4
C -0.4 -0.1 0.1
O 0.4 -1.3 -0.1
C 1.7 -1.2 -0.6
N 2.5 -2.2 -0.5
C 2.1 0.1 -1.3
C -1.8 -0.6 0.1
C -2.9 0.3 -0.3
O -2.5 -0.8 -1.1
H 0.2 2.5 0.6
H 0.5 2.3 2.4
H 0.0 -0.1 2.2
H -0.3 0.5 -0.8
H 2.0 -2.9 0.0
H 3.1 -0.1 -1.7
H 1.4 0.2 -2.2
H 2.0 0.9 -0.7
H -2.0 -1.4 0.9
H -3.9 0.1 0.2
H -2.7 1.3 -0.6

21
transition state, 56.8 kcal/mol above the reactant
C -0.3 2.2 0.7
C -0.3 0.9 1.0
C -0.5 -0.2 0.0
O 0.5 -1.1 0.2
C 2.1 -0.9 -0.7
N 2.0 -1.9 -1.5
C 2.9 0.1 -0.1
C -1.8 -0.9 0.2
C -3.0 -0.5 -0.6
O -2.2 -1.7 -0.9
H -0.3 2.5 -0.3
H -0.2 3.0 1.5
H -0.3 0.6 2.1
H -0.4 0.2 -1.0
H 0.9 -1.9 -0.8
H 3.8 0.2 -0.7
H 2.4 1.1 -0.1
H 3.1 -0.1 0.9
H -2.0 -1.4 1.2
H -4.0 -0.7 -0.2
H -2.9 0.3 -1.3

21
product, 0.4 kcal/mol relative to the reactant
C -0.4 2.3 0.9
C -0.5 1.0 1.2
C -0.6 -0.1 0.2
O 0.4 -1.0 0.4
C 2.8 -1.1 -1.4
N 2.3 -1.9 -2.1
C 3.3 -0.0 -0.5
C -1.9 -0.8 0.3
C -3.1 -0.5 -0.5
O -2.3 -1.7 -0.7
H -0.5 2.6 -0.1
H -0.3 3.0 1.7
H -0.4 0.6 2.2
H -0.6 0.3 -0.8
H 0.4 -1.7 -0.3
H 4.3 0.3 -0.8
H 2.6 0.8 -0.5
H 3.4 -0.4 0.5
H -2.2 -1.2 1.3
H -4.1 -0.7 -0.2
H -2.9 0.3 -1.3

Changing bonds at start, saddle and product (Å; atoms numbered as listed): O4–C5 1.37, 1.84, 2.94; N6–H15 1.02, 1.27, 2.68; O4–H15 2.31, 1.33, 0.96


NOC([SiH3])CF → C=CON.F[SiH3]

14
reactant, positions in Å
N 0.7 2.0 0.8
O 0.5 0.6 1.0
C -0.4 0.1 -0.0
Si -0.8 -1.7 0.5
C 0.2 0.1 -1.4
F 1.2 -0.8 -1.6
H 1.7 2.1 0.8
H 0.4 2.4 1.6
H -1.3 0.7 -0.0
H -1.5 -2.3 -0.6
H 0.4 -2.4 0.9
H -1.7 -1.6 1.7
H -0.5 -0.1 -2.2
H 0.7 1.1 -1.6

14
transition state, 36.7 kcal/mol above the reactant
N 0.3 2.3 0.8
O 0.3 0.9 1.0
C -0.4 0.3 -0.1
Si -0.3 -1.8 0.2
C 0.2 0.2 -1.3
F 0.8 -1.5 -1.2
H 1.3 2.5 1.1
H -0.3 2.7 1.5
H -1.5 0.5 -0.1
H -1.5 -2.3 -0.6
H 0.6 -2.9 0.5
H -0.9 -1.5 1.6
H -0.3 0.1 -2.2
H 1.2 0.7 -1.4

14
product, -26.5 kcal/mol relative to the reactant
N -0.2 2.1 1.3
O 0.5 1.5 0.2
C -0.4 1.2 -0.8
Si 0.1 -2.3 0.5
C -0.1 0.4 -1.8
F 1.5 -2.1 -0.3
H 0.3 3.0 1.5
H 0.0 1.5 2.1
H -1.5 1.5 -0.6
H -1.0 -2.4 -0.4
H 0.3 -3.5 1.3
H 0.0 -1.1 1.4
H -0.8 0.2 -2.6
H 0.9 0.1 -1.9

Bond lengths, start to saddle to product (Å; atoms in order): C3–Si4 1.90, 2.10, 3.72; C5–F6 1.39, 1.80, 3.34; Si4–F6 3.02, 1.85, 1.59


ONC1=NN(Br)NCO1 → Br.ONC1=NN=NCO1 (loss of hydrogen bromide)

14
reactant, positions in Å
O 0.6 0.8 -2.8
N 0.1 -0.3 -2.2
C -0.1 -0.1 -0.8
N 0.6 0.9 -0.3
N 0.4 1.1 1.1
Br 2.1 0.4 2.1
N -0.7 0.4 1.5
C -0.7 -1.0 1.1
O -0.9 -1.0 -0.3
H 0.9 1.4 -2.1
H -0.8 -0.5 -2.7
H -0.8 0.5 2.5
H 0.2 -1.5 1.4
H -1.6 -1.5 1.5

14
transition state, 8.3 kcal/mol above the reactant
O 0.7 0.8 -2.9
N -0.0 -0.1 -2.2
C -0.2 -0.0 -0.9
N 0.4 1.0 -0.3
N 0.1 1.3 1.0
Br 2.2 -0.2 2.3
N -0.7 0.4 1.6
C -0.7 -0.9 1.1
O -1.0 -0.9 -0.3
H 1.0 1.4 -2.2
H -0.4 -0.9 -2.7
H -0.7 0.6 2.6
H 0.2 -1.4 1.3
H -1.6 -1.5 1.6

14
product, -11.8 kcal/mol relative to the reactant
O -0.1 1.0 -3.2
N -0.7 0.1 -2.4
C -0.3 0.1 -1.1
N 0.5 1.1 -0.7
N 0.5 1.3 0.7
Br -0.3 -0.3 4.7
N 0.2 0.3 1.5
C 0.0 -1.0 0.8
O -0.8 -0.9 -0.3
H 0.4 1.6 -2.6
H -0.7 -0.8 -2.8
H -0.0 0.2 3.4
H 1.0 -1.4 0.5
H -0.5 -1.6 1.5

Bond lengths, start to saddle to product (Å; atoms in order): N5–Br6 2.12, 2.92, 4.39; N7–H12 1.01, 1.01, 1.97; Br6–H12 2.99, 2.97, 1.44